Calculated barriers (electronic energies, gas phase; relative to separate molecules)

{"reactant": "C=C(P)/C=C/S.N=C1C(=N)C1Br", "reactions_kcal_mol": [{"product": "C=C(P)[C@H](C=S)[C@]1(N)C(=N)[C@H]1Br", "barrier": 11, "error": 1, "type": "addition"}, {"product": "N=C1[C@H](Br)[C@@]1(N)CC(=P)/C=C/S", "barrier": 18, "error": 1, "type": "addition"}, {"product": "CC(P)(/C=C/S)NC1=C(Br)C1=N", "barrier": 31, "error": 1, "type": "addition"}, {"product": "C=C(P)[C@H]1NC2=C(N[C@@H]1S)[C@H]2Br", "barrier": 41, "error": 1, "type": "[4+2] cycloaddition"}]}

* * *

{"reactant": "CCN(OSC)C(O)(Cl)SC", "reactions_kcal_mol": [{"product": "CCN(OSC)C(=O)SC.Cl", "barrier": 6, "error": 1, "type": "loss of hydrogen chloride"}, {"product": "CCNOSC.CSC(=O)Cl", "barrier": 36, "error": 1}, {"product": "CCN(OSC)C(=O)Cl.CS", "barrier": 37, "error": 1, "type": "loss of methanethiol"}]}

* * *

{"reactant": "C#C/C(Br)=C\\C.CN1SCC1O", "reactions_kcal_mol": [{"product": "C/C=C(/Br)C1=CN(C)C(O)CS1", "barrier": 45, "error": 2}]}

* * *

{"reactant": "CSCC1C=C(C)O1", "reactions_kcal_mol": [{"product": "CSC/C=C/C(C)=O", "barrier": 26, "error": 1, "type": "ring opening"}, {"product": "C#CC.CSCC=O", "barrier": 72, "error": 1, "type": "retro-[2+2] cycloaddition"}]}

* * *

{"reactant": "CCCSCC(N)(O)C#CF", "reactions_kcal_mol": [{"product": "CCCSCC(=O)C#CF.N", "barrier": 38, "error": 1, "type": "loss of ammonia"}, {"product": "C#CF.CCCSCC(N)=O", "barrier": 49, "error": 1}, {"product": "CCCSCC(=N)C#CF.O", "barrier": 55, "error": 1, "type": "loss of water"}, {"product": "CCCS/C=C(\\N)C#CF.O", "barrier": 56, "error": 1, "type": "loss of water"}, {"product": "CCCS[C@H]1/C(=C/F)[C@]1(N)O", "barrier": 66, "error": 2}, {"product": "CCCSC.NC(=O)C#CF", "barrier": 79, "error": 1}]}

* * *

{"reactant": "ClC1C=COCN1", "reactions_kcal_mol": [{"product": "C1=COCN=C1.Cl", "barrier": 21, "error": 1, "type": "loss of hydrogen chloride"}, {"product": "C=N.O=C/C=C/Cl", "barrier": 41, "error": 1, "type": "retro-[4+2] cycloaddition"}, {"product": "O=C/C=C\\NCCl", "barrier": 42, "error": 1}, {"product": "C=NC(Cl)CC=O", "barrier": 58, "error": 1}]}